Easiest reactions found, calculated (electronic energies, gas phase; relative to separate molecules; machine-learned potential, ±0.6 kcal/mol)

C#[N+][O-].NC/C=C\C=O
* NC[C@H]1ON=C[C@H]1C=O, Ea = 9.6 kcal/mol, ΔE = -46.1 kcal/mol